N#CCCl with 6 partners: lowest calculated barriers found (gas phase, no zero-point energy; relative to the pair in contact; products in contact; ±0.5 kcal/mol)

cyanomethanide: N#CCCC#N.[Cl-], barrier 4.5 kcal/mol, ΔE -59.0 kcal/mol
acetate: CC(=O)O.N#C[CH-]Cl, barrier 6.7 kcal/mol, ΔE 6.2 kcal/mol
cyanide: C#N.N#C[CH-]Cl, barrier 10.3 kcal/mol, ΔE 9.2 kcal/mol
azide ion: N#CCN=[N+]=[N-].[Cl-], barrier 14.8 kcal/mol, ΔE -12.8 kcal/mol
bromide: N#CCBr.[Cl-], barrier 15.2 kcal/mol, ΔE 5.8 kcal/mol
nitronium: N#[O+].[O-][N+]#CCCl, barrier 45.2 kcal/mol, ΔE 11.4 kcal/mol